Calculated relative energies of isomers, kJ/mol (gas phase, electronic energies; best shapes found; machine-learned potential)

NCCC(=O)C(=O)Cc1ccc(F)cc1  0
NCCC(=O)C(C=O)c1ccc(F)cc1  16 ± 4
NCC[C@]12O[C@@H]3C=C(F)[C@H]1C=C3CC2=O  316 ± 4

C/C=C(\Cl)C(C)=N  0
C=CC(Cl)C(C)=N  19 ± 2
CC1=C(Cl)C(C)N1  67 ± 2
C/C(Cl)=C1\NC1C  111 ± 2
C=C1[NH2+]C(C)[C-]1Cl  269 ± 2

O=C1C=COC1(O)CCl  0
O=C1C[C@H](O)[C@@H](Cl)C1=O  4 ± 3
O=C1CC(O)O/C1=C\Cl  13 ± 3
O=C/C=C(\O)C(=O)CCl  24 ± 3
O=CCC(=O)C(=O)CCl  27 ± 3
O=C1CC(O)O/C1=C/Cl  29 ± 3
O=CCC(=O)/C(O)=C/Cl  32 ± 3
O=C(/C=C/O)C(=O)CCl  33 ± 3
O=C/C=C(/O)C(=O)CCl  43 ± 3

C/C=C(\O)[BH-](Cl)[NH+]1CC1Br  0
C[C@H]1C[C@H](Br)N(Cl)[BH2-]C1=[OH+]  134 ± 3
CC1C(Br)C[N+]2(Cl)[BH2-]C12O  154 ± 3
C/C=C(\O)[BH2-][N+]1(Cl)CC1Br  286 ± 3

CC(=O)CC(=O)C(=O)CCCl  0
O=C(/C=C/CO)C(=O)CCCl  75 ± 3
O=C(/C=C\CO)C(=O)CCCl  76 ± 3
O=C(CCCl)C(=O)CC1CO1  121 ± 3
O=C(CC1CO1)/C(O)=C\CCl  163 ± 3
O[C@]1(C[C@H]2CO2)O/C1=C/CCl  268 ± 3

CP(C)CC1O[SiH2]CC1=O  0
CP1CC(=O)C(C)(C[SiH3])O1  73 ± 3
CP(C)CC(=O)C(=O)C[SiH3]  129 ± 3
CP(C)/C=C(\O)C(=O)C[SiH3]  147 ± 3
CP(C)CC(=O)C1(O)C[SiH2]1  218 ± 3
CP(C)CC(=[OH+])C(=O)C[SiH2-]  362 ± 9